Computed reactions, easiest found (gas phase, electronic energies; closed-shell steps only; from a machine-learned potential)

CCC1CCC(=O)S1
- C/C=C/CCC(O)=S: barrier 3.06 ± 0.02 eV, ΔE = 0.99 ± 0.02 eV
- C/C=C\CCC(O)=S: barrier 3.14 ± 0.02 eV, ΔE = 1.05 ± 0.02 eV
- C/C=C/CCC(=O)S: barrier 3.24 ± 0.02 eV, ΔE = 0.90 ± 0.02 eV
- CCC(=S)CCC=O: barrier 3.26 ± 0.02 eV, ΔE = 1.14 ± 0.02 eV
- CCC1CC=C(O)S1: barrier 3.30 ± 0.03 eV, ΔE = 0.89 ± 0.02 eV  ([1,3] hydrogen shift)
- CC/C=C/CC(=O)S: barrier 3.33 ± 0.09 eV, ΔE = 0.95 ± 0.02 eV
- CC/C=C/CC(O)=S: barrier 3.82 ± 0.09 eV, ΔE = 1.04 ± 0.02 eV
- CCC(=O)CCC=S: barrier 4.27 ± 0.03 eV, ΔE = 1.10 ± 0.02 eV

* * *

C=C/N=C/F
- FC1CC=N1: barrier 1.66 ± 0.02 eV, ΔE = 0.42 ± 0.02 eV  (ring closure (ring of 4))

* * *

CC(C)/C=C(/F)C#CBr
- C/C=C\C(F)=C=C(C)Br: barrier 3.42 ± 0.03 eV, ΔE = -0.35 ± 0.03 eV  ([1,5] shift of a group)